Isomers by computed energy, kJ/mol (gas phase, no zero-point energy; best shapes found; from a machine-learned potential)

O=C/C=C/OCCC=O < O=C/C=C/O/C=C/CO < O=C/C=C/O/C=C\CO < O=C/C=C/OCC1CO1 < C1=C[C@@H](OC[C@@H]2CO2)O1
0, 53 ± 2, 58 ± 2, 97 ± 2, 214 ± 2

CCC(C)C=O < CC/C=C/OC < CCC1COC1 < COCC1CC1
0, 78 ± 1, 97 ± 1, 123 ± 1

CC(=O)CCO/C=C/C(N)=O < C=C1CCOCC(C(N)=O)O1 < CC(=O)CCO/C=C/C(=N)O < CC(=O)CCOC=C=C(N)O
0, 39 ± 3, 56 ± 3, 169 ± 3

B=NCC#N < N#CC1BN1 < N#C[BH-]1C=[NH+]1 < N#CC1=[NH+][BH2-]1 < B1N=C=CN1 < [NH+]#CC1[BH-]=N1 < B=[NH+][CH-]C#N
0, 61 ± 2, 73 ± 2, 157 ± 2, 173 ± 8, 212 ± 2, 266 ± 9